Calculated reaction energies (electronic energies, gas phase; reactants and products apart; closed-shell steps only; ±0.03 eV)

reactant: C=CCS(=O)(=O)Cl.Oc1ccccc1
product: O=C1C=CC=CC1CCCS(=O)(=O)Cl
reaction energy: -0.31 eV

reactant: C=CCS(=O)(=O)Cl.Oc1ccccc1
product: C=CC=S(=O)(Cl)OC1CC=CC=C1O
reaction energy: +2.47 eV

reactant: Cc1ccc(CS(=O)(=O)Cl)cc1.S
product: Cc1ccc(CS(=O)(O)(S)Cl)cc1
reaction energy: +1.90 eV

reactant: Cc1ccc(CS(=O)(=O)Cl)cc1.S
product: CC1=CCC(S)(CS(=O)(=O)Cl)C=C1
reaction energy: +0.73 eV

reactant: CCC(=O)P(N)/C(C)=C(/N)[SiH3]
product: C/C(=P\N)C(N)[SiH3].CC=C=O
reaction energy: +1.71 eV

reactant: CSNC(F)/N=C(/C)C(=O)F
product: CSN1C(=O)C(C)=NC1F.F
reaction energy: -0.46 eV

reactant: CSNC(F)/N=C(/C)C(=O)F
product: CSN1[C@H](F)N=C(C)[C@@]1(O)F
reaction energy: -0.33 eV

reactant: CSNC(F)/N=C(/C)C(=O)F
product: CS/N=C/N=C(/C)C(=O)F.F
reaction energy: +0.41 eV

reactant: CSNC(F)/N=C(/C)C(=O)F
product: CSN/C(F)=N\C(C)=C(/O)F
reaction energy: +0.63 eV

reactant: CSNC(F)/N=C(/C)C(=O)F
product: CSN/C(F)=N\C(C)=C=O.F
reaction energy: +1.26 eV

reactant: CSNC(F)/N=C(/C)C(=O)F
product: C/C(=N/C(N)F)C(=O)F.C=S
reaction energy: +0.69 eV

reactant: N/C=C1\C[Si@H]1[C@H]1CCO1
product: N/C=C1\C[C@H]2CCO[Si@@H]12
reaction energy: -3.17 eV

reactant: N/C=C1\C[Si@H]1[C@H]1CCO1
product: C=C.N/C=C1\C[SiH]1C=O
reaction energy: +0.40 eV

reactant: C[C@H](N=O)[C@@](N)(ON)SN
product: C/C=N\O.N=C(ON)SN
reaction energy: -0.24 eV